Calculated relative energies of isomers, kJ/mol (electronic energies, gas phase; best shapes found; ±2 kJ/mol)

isomer,energy
C/C(=C/Cl)C(Br)CCl,0
C/C(Br)=C(/C)C(Cl)Cl,15
C/C(=C\CBr)C(Cl)Cl,15
C=C(C(Cl)Cl)C(C)Br,20
C=C(Br)C(C)C(Cl)Cl,20
C[C@@]1(C(Cl)Cl)C[C@H]1Br,51

---

isomer,energy
CCC(C)CSP=S,0
CCC1(C)CSP1S,32
CCC(C)(CS)P=S,89

---

isomer,energy
CN1CCC(=S)/C1=C/C(=O)Cl,0
CN1CCC(=S)/C1=C\C(=O)Cl,18
CN1CC=C(S)C1=C=C(O)Cl,155
CN1CCC(=S)C1=C=C(O)Cl,157
C[NH+]1CCC(=S)C1=C=C([O-])Cl,222
CN1CCC(SO)=C1C#CCl,238

---

isomer,energy
CC1CNCCC1=O,0
C=NCC(C)C(C)=O,60
C=C1OCNCC1C,74
C=NCC(C)C(=C)O,101
C=NCOC(=C)CC,141
C=C=C(C)CNCO,177
C#CC(C)CNCO,185
C=C1OC[NH2+]C[C-]1C,349

---

isomer,energy
C=C(N)C=C=C=O,0
C=C(C#C[O-])C=[NH2+],80
NC1CC1=C=C=O,120

---

isomer,energy
N=C(O)C1(C=O)CC1,0
O=C1NO[C@@H]2CC[C@H]12,128
[O-]/[NH+]=C(\O)C1=CCC1,209
NOC1CCC1=C=O,255
OC1=C2CCC2ON1,275